Calculated reaction energies (electronic energies, gas phase; products apart; ±0.4 kcal/mol)

C1OC1[CH2:3][N+:2]#[C-:1] → C1OC1[CH2:3][C:1]#[N:2] ([1,2] shift of a group): broken N2-C3; formed C1-C3; reaction energy -23.2 kcal/mol

C([N+]#[C-:1])[CH:2]1[CH2:3][O:4]1 → C(N=[C:1]=[O:4])[CH:2]=[CH2:3] (rearrangement): broken C2-O4, C3-O4; formed C1-O4; reaction energy -42.6 kcal/mol

C([N+]#[C-:1])[CH:2]1[CH2:3][O:4]1 → C(N=[C:1]=[CH2:3])[CH:2]=[O:4] (rearrangement): broken C2-C3, C3-O4; formed C1-C3; reaction energy -13.0 kcal/mol

[C-]#[N+][CH2:1][CH:2]1C[O:3]1 → [C-]#[N+]/[CH:1]=[CH:2]/C[OH:3] (rearrangement): broken C1-H4, C2-O3; formed O3-H4; reaction energy -11.5 kcal/mol

C1OC1[CH2:2][N+]#[C-:1] → C1O[C@@H]1[C@H:2]1N=[CH:1]1 (rearrangement): broken C2-H3; formed C1-C2, C1-H3; reaction energy 20.6 kcal/mol

[C-:1]#[N+:2][CH2:3][CH:4]1[CH2:5][O:6]1 → [CH2:3]=[CH:4][CH:5]=[O:6].[CH:1]#[N:2] (loss of hydrogen cyanide): broken N2-C3, C4-O6, C5-H7; formed C1-H7; reaction energy -17.8 kcal/mol